Calculated barriers (gas phase, electronic energies; machine-learned potential)

Reactions of O=C1C(Cl)=CNC1Br
* Br.O=C1C=NC=C1Cl, activation energy 161 ± 9 kJ/mol  (loss of hydrogen bromide)
* [O-]C1=C(Br)[NH+]=CC1Cl, activation energy 251 ± 3 kJ/mol  (hydrogen shift)
* N=C/C(Cl)=C1/OC1Br, activation energy 268 ± 2 kJ/mol  ([1,5] shift of a group)
* Oc1c(Cl)c[nH]c1Br, activation energy 294 ± 2 kJ/mol  ([1,3] hydrogen shift)
* O[C@@]12C(Cl)=CN1[C@H]2Br, activation energy 451 ± 2 kJ/mol